Calculated barriers (gas phase, electronic energies; relative to separate molecules; closed-shell steps only)

product, barrier (eV)

# CN(O)C(N)=O.NC(=O)CS
CN(O)C(N)(O)OC(=N)CS	1.27 ± 0.03
CN(O)C(=O)NC(N)(O)CS	1.88 ± 0.03
CN(OC(N)=O)C(N)=O.CS	3.42 ± 0.03

# CC(=O)C1=C(Br)CC1
C=C(Br)C(=C)C(C)=O	1.65 ± 0.02
C=C(O)C1=C(Br)CC1	2.97 ± 0.02
C/C(O)=C1/CC=C1Br	3.33 ± 0.02

# CC(C)(S)C(F)CBr
CC(C)(S)/C=C/Br.F	2.59 ± 0.03
Br.C=C(F)C(C)(C)S	2.73 ± 0.03
CC(C)(S)/C=C\Br.F	2.81 ± 0.02
[CH2-]C(F)C(C)(C)[SH+]Br	2.81 ± 0.09
C=C(C)C(F)CBr.S	2.93 ± 0.03
CC(C)=C(F)CBr.S	2.96 ± 0.03
CC(C)=S.FCCBr	3.81 ± 0.02
CC(C)(CBr)C(F)S	3.96 ± 0.02

# CCCOC/N=C\F
C=NCF.CCC=O	2.10 ± 0.02
C=CC.OC/N=C\F	3.25 ± 0.02
C=C.COC/N=C\F	3.94 ± 0.09
C[C@H]1COCN[C@@H]1F	4.16 ± 0.03
CC(C)OC/N=C\F	4.18 ± 0.02